Calculated reactions (gas phase, electronic energies; relative to separate molecules; closed-shell steps only)

CS[C@@H]1/C(=N/ONBr)[C@@H]1F

| product | barrier (kJ/mol) |
|---|---|
| CS[C@@H]1C(=N)[C@@H]1F.O=NBr | 74 ± 9 |
| C=S.FC1C=C1NONBr | 227 ± 3 |

F[C@@]12CC=C[C@@H]1CCC2

| product | barrier (kJ/mol) |
|---|---|
| C1=CC2=C(C1)CCC2.F | 251 ± 3 |
| C1=CC2CCCC2=C1.F | 254 ± 3 |
| C=CCC1(F)C=CCC1 | 292 ± 3 |
| FC1/C=C\C=C/CCC1 | 406 ± 3 |

CN(C(=O)F)C(C)(C)O

| product | barrier (kJ/mol) |
|---|---|
| C/N=C(/O)F.CC(C)=O | 117 ± 3 |
| CN=C(C)C.O=C(O)F | 248 ± 3 |
| C/N=C(\O)F.C=C(C)O | 257 ± 3 |
| C=C(C)N(C)C(=O)F.O | 297 ± 3 |
| C.CC(=O)N(C)C(=O)F | 364 ± 3 |
| CC(C)=NC(=O)F.CO | 375 ± 3 |

C#C/C(C)=N\O.C=CP

| product | barrier (kJ/mol) |
|---|---|
| C/C(=N/O)C1=CCC1P | 134 ± 9 |